Partners for N#CCC1CO1: lowest calculated barriers found (gas phase, electronic energies; relative to separate molecules; closed-shell steps only; ±2 kJ/mol)

- methylborane → CBN=CCC1CO1 (barrier 21 kJ/mol, reaction energy -160 kJ/mol)
- vinyl alcohol → N=C(CC=O)CC1CO1 (barrier 96 kJ/mol, reaction energy -61 kJ/mol)
- phosphaethene → CPN=C=CC1CO1 (barrier 112 kJ/mol, reaction energy -39 kJ/mol)
- methyl vinyl ether → CO[C@H](C)N=C=C[C@@H]1CO1 (barrier 159 kJ/mol, reaction energy 14 kJ/mol)
- hydrogen fluoride → N=C(F)CC1CO1 (barrier 193 kJ/mol, reaction energy -16 kJ/mol)
- methyl hydroperoxide → COOC(=N)CC1CO1 (barrier 203 kJ/mol, reaction energy -50 kJ/mol)
- water → N#CCC(O)CO (barrier 212 kJ/mol, reaction energy -115 kJ/mol)
- silane → [SiH3]/N=C/CC1CO1 (barrier 219 kJ/mol, reaction energy -81 kJ/mol)